Calculated reactions and barriers (gas phase, no zero-point energy; reactants and products apart)

C/C(N)=C/N=[CH2:1].N=C1C(Br)=[C:2]1N → CC(=[NH2+])/C=N/[CH2:1][C:2]1(N)C([NH-])=C1Br (addition): formed C1–C2; activation energy 93 ± 4 kJ/mol, energy change 71 ± 4 kJ/mol

C/C(N)=C/[N:2]=[CH2:1].NC1=C(Br)C1=[NH:3] → C/C(N)=C/[NH:2][CH2:1]/[N:3]=C1C(N)=C/1Br (addition): broken N3–H4; formed C1–N3, N2–H4; activation energy 179 ± 4 kJ/mol, energy change -52 ± 4 kJ/mol

C/[N:1]=[N:2]/CN.C[SiH:3]1CS1 → C[N:1]([NH:2]CN)[Si:3]1(C)CS1 (addition): broken Si3–H4; formed N1–Si3, N2–H4; activation energy 145 ± 9 kJ/mol, energy change -139 ± 3 kJ/mol

C[SiH:2]1S[CH2:3]1.NC/N=N/[CH3:1] → C[SiH:2](S[CH3:3])[CH2:1]/N=N/CN (two become one): broken C1–H4, Si2–C3; formed C1–Si2, H4–C3; activation energy 244 ± 3 kJ/mol, energy change -110 ± 3 kJ/mol

CC(/[CH:1]=[CH:2]/N)[O:3][F:4] → C[C@H]1[C@H:1]([C:2]N)[O:3]1.[FH:4] (loss of hydrogen fluoride): broken C2–H5, O3–F4; formed C1–O3, F4–H5; activation energy 97 ± 3 kJ/mol, energy change -94 ± 2 kJ/mol

C[CH:1](/[CH:2]=[CH:3]/N)[O:4][F:5] → C[C:1]([CH2:2][CH:3](N)[F:5])=[O:4] (rearrangement): broken C1–H6, O4–F5; formed C2–H6, C3–F5; activation energy 137 ± 9 kJ/mol, energy change -391 ± 2 kJ/mol

CC(/[CH:1]=[CH:2]/N)[O:3][F:4] → C[C@H]1[C@H:1]([C@@H:2](N)[F:4])[O:3]1 (rearrangement): broken O3–F4; formed C1–O3, C2–F4; activation energy 158 ± 9 kJ/mol, energy change -278 ± 2 kJ/mol

C[CH:1](/C=C/N)[O:2][F:3] → C[C:1](/C=C/N)=[O:2].[FH:3] (loss of hydrogen fluoride): broken C1–H4, O2–F3; formed F3–H4; activation energy 160 ± 9 kJ/mol, energy change -340 ± 2 kJ/mol

N/[CH:3]=C/[CH:2]([CH3:1])[O:4][F:5] → N[CH:3](/C=[CH:2]\[O:4][CH3:1])[F:5] (rearrangement): broken C1–C2, O4–F5; formed C1–O4, C3–F5; activation energy 165 ± 3 kJ/mol, energy change -273 ± 2 kJ/mol